[1,2] shift of a group, calculated barrier and reaction energy (gas phase, no zero-point energy; closed-shell steps only)

barrier, reaction energy in kJ/mol
C[C@H]1[C@H](O)[C@@]12ONS2 | CC1C(O)C12OS2=N | 104 ± 9 | -72 ± 2
CC(N)C(=C=N)ON=S | CC(N)C(=C=N)OS#N | 53 ± 9 | -105 ± 3
FCON1C=NNC(Cl)=C1Br | FCOC1N=[NH+][C-](Cl)C(Br)=N1 | 34 ± 4 | -98 ± 4
C/N=C1\C[C@H](O)P[C@H]1Br | C/N=C1/C=[PH](Br)C(O)C1 | 184 ± 9 | 17 ± 3
O=C(/C=C(/O)[N+](=O)[O-])CF | O=NO/C(O)=C\C(=O)CF | 243 ± 3 | -25 ± 3
COC/C(O)=C/C(=O)C[N+](=O)[O-] | COC/C(O)=C/C(=O)CON=O | 317 ± 4 | 3 ± 4
CCCN(O)CON | CCCN(O)C[NH2+][O-] | 244 ± 9 | 48 ± 2
CC1=C(O)ONC1(C)O | CC1=C(O)[NH+]([O-])C1(C)O | 306 ± 9 | 119 ± 3
FC1=CNSC1(F)F | FC1=CN[S+](F)[C-]1F | 184 ± 2 | 35 ± 2
O=C(/C=C/O)C[N+](=O)[O-] | O=NOCC(=O)/C=C/O | 277 ± 3 | 5 ± 3